Hydrogen shift, calculated barrier and reaction energy (gas phase, no zero-point energy; closed-shell steps only; from a machine-learned potential)

(barrier, reaction energy; eV)
- N#CC1CNCO1 → N#C[C-]1C[NH2+]CO1: 3.25 ± 0.02, 2.60 ± 0.02
- C=C1NC=CN1CN → C=C1[N-]C=C[NH+]1CN: 3.42 ± 0.02, 1.50 ± 0.02
- COC1=COCC1 → COC1=C[OH+]C[CH-]1: 3.50 ± 0.01, 3.13 ± 0.01
- C/C=C/COC1COC1 → C/C=C/CO[C-]1C[OH+]C1: 3.90 ± 0.02, 3.86 ± 0.02
- O=C(F)O[C@]12C[C@H](CN1)NO2 → O=C(F)O[C@]12[CH-][C@H](C[NH2+]1)NO2: 3.26 ± 0.03, 2.54 ± 0.03
- CC1=CC(C)(C=O)CN1 → CC1=[NH+][CH-]C(C)(C=O)C1: 2.70 ± 0.03, 1.43 ± 0.03